Loss of propene, calculated (gas phase, electronic energies; closed-shell steps only; from a machine-learned potential, ±3 kJ/mol)

(barrier; kJ/mol)
CC(C)n1ccc(=O)cc1 | C=CC.O=c1cc[nH]cc1 | 338
C=CCN(C=O)CC1CCC1 | C=CC.O=C=NCC1CCC1 | 287
CCCN(N)SC | C=CC.CSNN | 317
C=CCN(C=O)CC(C)C | C=CC.CC(C)CN=C=O | 286
C=CCN(C)C=O | C=CC.C=NC=O | 249
C=CCCCS/C=N/C=S | C=CC.C=CS/C=N/C=S | 240
C=CCN(C=O)C[SiH3] | C=CC.O=C=NC[SiH3] | 292
CCCN1NC(N)=C1C | C=CC.CC1=NNC1N | 235
CCCN(C)C=O | C/N=C/O.C=CC | 273
CCCN(C=O)CC(C)(C)C | C=CC.CC(C)(C)CNC=O | 370